Computed reactions, easiest found (electronic energies, gas phase; relative to separate molecules; products apart, ions in contact; machine-learned potential, ±0.6 kcal/mol)

product, barrier, reaction energy (kcal/mol)

**CNCC(Cl)(Br)OC**
Br.CN/C=C(/Cl)OC	37.4	19.0  (loss of hydrogen bromide)
CN/C=C(/Br)OC.Cl	40.9	17.5  (loss of hydrogen chloride)
CN[C@@H](Br)[C@@H](Cl)OC	56.1	-5.3
C[NH+](C)CC(=O)Cl.[Br-]	59.1	-15.2  (loss of bromide)
CBr.CNCC(=O)Cl	63.5	-4.3  (loss of bromomethane)
CN/C=C(/Cl)Br.CO	84.4	19.4  (loss of methanol)

---

**C/N=C1/OC1=O.C=C1CSP1C**
C=N[C@@]1(C[C@H]2CSP2C)OC1=O	27.5	-34.5  (addition)